Substituent effects on [R]C#C with formonitrile oxide ([3+2] cycloaddition), calculated (electronic energies, gas phase; relative to separate molecules; lowest routes found; ±0.5 kcal/mol)

R = methoxycarbonyl: C#CC(=O)OC.C#[N+][O-] → COC(=O)c1ccno1

| R | barrier (kcal/mol) | reaction energy (kcal/mol) |
|---|---|---|
| cyano | 13.1 | -77.0 |
| tert-butyl | 12.9 | -81.7 |
| 2-thienyl | 16.6 | -80.8 |
| vinyl | 13.3 | -81.7 |
| H | 13.3 | -80.7 |
| cyclobutyl | 12.6 | -81.5 |
| methoxycarbonyl | 11.8 | -82.8 |
| methylthio | 12.5 | -79.9 |
| fluoromethyl | 11.3 | -81.2 |